Computed reactions, easiest found (electronic energies, gas phase; relative to separate molecules; products apart, ions in contact; closed-shell steps only; from a machine-learned potential)

Start: CC(C)=C(N)S.CC1SON1C
* CC(C)=C([NH-])S.CC1SO[NH+]1C, barrier 67.0 ± 0.9 kcal/mol   reaction energy +44.0 ± 0.8 kcal/mol

Start: NC(O)Cc1ccc(Cl)cc1
* N.O=CCc1ccc(Cl)cc1, barrier 41.0 ± 0.8 kcal/mol   reaction energy +12.5 ± 0.8 kcal/mol
* N=CCc1ccc(Cl)cc1.O, barrier 54.7 ± 0.8 kcal/mol   reaction energy +14.5 ± 0.8 kcal/mol
* Cc1ccc(Cl)cc1.NC=O, barrier 68.0 ± 0.8 kcal/mol   reaction energy +0.8 ± 0.8 kcal/mol
* C=C1C=CC(Cl)=CC1.N=CO, barrier 70.7 ± 0.8 kcal/mol   reaction energy +43.6 ± 0.8 kcal/mol
* N[C@]1(O)C[C@@]12C=C[C@H](Cl)C=C2, barrier 91.8 ± 0.8 kcal/mol   reaction energy +40.2 ± 0.8 kcal/mol

Start: CNO/C=C(\ON)C(=O)Cl
* C=N.NOC(C=O)C(=O)Cl, barrier 30.6 ± 0.8 kcal/mol   reaction energy -19.0 ± 0.7 kcal/mol

Start: COC1(Cl)NCCO1
* COC1=NCCO1.Cl, barrier 7.2 ± 0.6 kcal/mol   reaction energy +4.6 ± 0.6 kcal/mol
* CCl.O=C1NCCO1, barrier 47.9 ± 0.6 kcal/mol   reaction energy -14.7 ± 0.6 kcal/mol
* CO.ClC1=NCCO1, barrier 57.5 ± 0.6 kcal/mol   reaction energy +16.9 ± 0.6 kcal/mol
* CO/C(Cl)=N/CCO, barrier 62.3 ± 0.6 kcal/mol   reaction energy +5.1 ± 0.6 kcal/mol
* CO/C(Cl)=N\CCO, barrier 66.5 ± 0.6 kcal/mol   reaction energy +10.5 ± 0.6 kcal/mol
* C=CNC(O)(Cl)OC, barrier 85.7 ± 0.6 kcal/mol   reaction energy +6.5 ± 0.6 kcal/mol

Start: NC(=O)C(N)(O)CCO
* N.NC(=O)C(=O)CCO, barrier 38.0 ± 0.6 kcal/mol   reaction energy +9.7 ± 0.6 kcal/mol
* N.NC1(O)CCOC1=O, barrier 48.2 ± 0.6 kcal/mol   reaction energy +7.6 ± 0.6 kcal/mol
* N=C(O)C(N)(O)CCO, barrier 49.9 ± 0.6 kcal/mol   reaction energy +12.9 ± 0.6 kcal/mol
* C=CC(N)(O)C(N)=O.O, barrier 66.3 ± 0.6 kcal/mol   reaction energy +11.7 ± 0.6 kcal/mol
* NC(=O)/C(N)=C/CO.O, barrier 70.1 ± 0.6 kcal/mol   reaction energy +15.3 ± 0.6 kcal/mol
* N.NC(=O)/C(O)=C/CO, barrier 73.0 ± 0.6 kcal/mol   reaction energy +16.8 ± 0.6 kcal/mol

Start: CC(N)(O)C1CCC1
* CC(=O)C1CCC1.N, barrier 42.2 ± 0.6 kcal/mol   reaction energy +7.5 ± 0.6 kcal/mol
* CC(=N)C1CCC1.O, barrier 52.6 ± 0.6 kcal/mol   reaction energy +12.0 ± 0.6 kcal/mol
* CC(N)=C1CCC1.O, barrier 57.3 ± 0.6 kcal/mol   reaction energy +16.1 ± 0.6 kcal/mol
* C=C(N)C1CCC1.O, barrier 57.5 ± 0.6 kcal/mol   reaction energy +16.1 ± 0.6 kcal/mol
* CC([NH3+])(O)[C-]1CCC1, barrier 74.0 ± 0.6 kcal/mol   reaction energy +71.5 ± 0.6 kcal/mol
* C.NC(=O)C1CCC1, barrier 77.8 ± 0.6 kcal/mol   reaction energy -4.1 ± 0.6 kcal/mol
* C/C(N)=C/CCCO, barrier 92.8 ± 0.6 kcal/mol   reaction energy -3.1 ± 0.6 kcal/mol

Start: C=C(C)CC1=C=C=CC1
* C=C(C)CC1C#CC=C1, barrier 24.2 ± 2.1 kcal/mol   reaction energy -8.5 ± 2.0 kcal/mol

Start: CO/C(C(=O)C=O)=C(\C)CO
* COC1=C(C)COC1(O)C=O, barrier 38.0 ± 0.5 kcal/mol   reaction energy -10.2 ± 0.5 kcal/mol
* CO[C@]12O[C@@]1(C=O)OC[C@H]2C, barrier 64.5 ± 0.4 kcal/mol   reaction energy +2.9 ± 0.5 kcal/mol
* CO/C=C(\C)COC(=O)C=O, barrier 65.2 ± 0.4 kcal/mol   reaction energy -11.1 ± 0.4 kcal/mol
* COC(=C(\O)C=O)/C(C)=C/O, barrier 65.4 ± 2.1 kcal/mol   reaction energy -7.5 ± 0.4 kcal/mol
* C=O.COC1=C(C)COC1=O, barrier 65.9 ± 0.4 kcal/mol   reaction energy -8.0 ± 0.4 kcal/mol
* C/C=C(\OC)C(=O)C=O.C=O, barrier 95.9 ± 0.5 kcal/mol   reaction energy +18.9 ± 0.5 kcal/mol

Start: CC(C)C(N)(O)CCCO
* CC(C)C(=O)CCCO.N, barrier 42.3 ± 0.7 kcal/mol   reaction energy +4.7 ± 0.7 kcal/mol
* C=CCC(N)(O)C(C)C.O, barrier 70.8 ± 0.7 kcal/mol   reaction energy +11.1 ± 0.7 kcal/mol
* CC(C)C(=N)O.CCCO, barrier 96.5 ± 0.7 kcal/mol   reaction energy +7.8 ± 0.7 kcal/mol
* CC(C)C(O)(CN)CCO, barrier 111.2 ± 0.7 kcal/mol   reaction energy +3.4 ± 0.7 kcal/mol

Start: C=C(O)COC(=C)C
* C=C(O)CCC(C)=O, barrier 34.0 ± 0.3 kcal/mol   reaction energy -22.5 ± 0.3 kcal/mol
* C=C1COC(C)(C)O1, barrier 41.1 ± 0.3 kcal/mol   reaction energy -14.8 ± 0.3 kcal/mol
* CC1(C)CC(=O)CO1, barrier 46.2 ± 0.3 kcal/mol   reaction energy -26.4 ± 0.3 kcal/mol
* C=C(C)OCC(C)=O, barrier 58.9 ± 0.3 kcal/mol   reaction energy -10.7 ± 0.3 kcal/mol

Start: CP(C)C(N)(O)CCCl
* CP(C)C(=O)CCCl.N, barrier 38.2 ± 0.7 kcal/mol   reaction energy +6.2 ± 0.6 kcal/mol
* CP(C)/C(N)=C/CCl.O, barrier 50.2 ± 0.6 kcal/mol   reaction energy +11.1 ± 0.6 kcal/mol
* CP(C)C(=N)CCCl.O, barrier 57.2 ± 0.6 kcal/mol   reaction energy +11.1 ± 0.6 kcal/mol
* C=CC(N)(O)P(C)C.Cl, barrier 62.9 ± 0.7 kcal/mol   reaction energy +19.4 ± 0.6 kcal/mol
* CCCl.CP(C)C(=N)O, barrier 95.1 ± 0.6 kcal/mol   reaction energy +8.8 ± 0.6 kcal/mol

Start: N#Cc1ccc(CC(N)(O)CN)cc1
* N.N#Cc1ccc(CC(=O)CN)cc1, barrier 40.6 ± 1.0 kcal/mol   reaction energy +12.4 ± 1.0 kcal/mol
* N#Cc1ccc(CC(=N)CN)cc1.O, barrier 55.9 ± 1.0 kcal/mol   reaction energy +15.4 ± 1.0 kcal/mol
* Cc1ccc(C#N)cc1.NCC(N)=O, barrier 66.7 ± 1.0 kcal/mol   reaction energy -0.2 ± 1.0 kcal/mol